Calculated reactions (electronic energies, gas phase; closed-shell steps only; from a machine-learned potential)

Reactant: C[C@@H]1O[C@@]2(C)C[C@@H]12
Product: C/C=C/CC(C)=O
Barrier: 34.9 ± 2.0 kcal/mol

Reactant: C[C@@H]1O[C@@]2(C)C[C@@H]12
Product: CC(=O)[C@H]1C[C@@H]1C
Barrier: 63.7 ± 0.3 kcal/mol

Reactant: C[C@@H]1O[C@@]2(C)C[C@@H]12
Product: C=C1C[C@H]1[C@H](C)O
Barrier: 72.2 ± 0.3 kcal/mol

Reactant: C[C@@H]1O[C@@]2(C)C[C@@H]12
Product: CC1=CC1.CC=O
Barrier: 74.8 ± 0.3 kcal/mol

---

Reactant: CC[C@@H](NC)[C@@H](C)F
Product: C/C=C(\CC)NC.F
Barrier: 64.0 ± 0.6 kcal/mol

Reactant: CC[C@@H](NC)[C@@H](C)F
Product: C=CC(CC)NC.F
Barrier: 64.5 ± 0.6 kcal/mol

Reactant: CC[C@@H](NC)[C@@H](C)F
Product: CCC([NH2+]C)[C-](C)F
Barrier: 73.8 ± 0.6 kcal/mol

---

Reactant: CC(S)(C=N)CO
Product: C/C(S)=C/N.C=O
Barrier: 43.5 ± 0.5 kcal/mol

Reactant: CC(S)(C=N)CO
Product: C[C@@]1(S)CO[C@@H]1N
Barrier: 62.8 ± 0.5 kcal/mol

Reactant: CC(S)(C=N)CO
Product: C#N.C[C-]([SH2+])CO
Barrier: 73.6 ± 0.5 kcal/mol

Reactant: CC(S)(C=N)CO
Product: CC(=S)C=N.CO
Barrier: 74.5 ± 2.1 kcal/mol

Reactant: CC(S)(C=N)CO
Product: C=O.CC(S)C=N
Barrier: 93.5 ± 0.5 kcal/mol

Reactant: CC(S)(C=N)CO
Product: CC(O)(S)CC=N
Barrier: 101.0 ± 0.5 kcal/mol

---

Reactant: [SiH3]/C=C1/NCSS1
Product: C=[NH+]/C(=C/[SiH3])S[S-]
Barrier: 43.0 ± 0.6 kcal/mol

Reactant: [SiH3]/C=C1/NCSS1
Product: C=N/C(=C/[SiH3])SS
Barrier: 43.4 ± 0.5 kcal/mol

Reactant: [SiH3]/C=C1/NCSS1
Product: C=S.N=C1SC1[SiH3]
Barrier: 53.1 ± 0.6 kcal/mol

Reactant: [SiH3]/C=C1/NCSS1
Product: [SiH3]C1SCNC1=S
Barrier: 54.5 ± 2.1 kcal/mol

Reactant: [SiH3]/C=C1/NCSS1
Product: [SiH3]C=C=NCSS
Barrier: 56.0 ± 0.5 kcal/mol

Reactant: [SiH3]/C=C1/NCSS1
Product: [SiH3]/C=C(\S)NC=S
Barrier: 61.4 ± 2.1 kcal/mol